Computed reactions, easiest found (electronic energies, gas phase; reactants and products apart; closed-shell steps only; from a machine-learned potential)

**C=C(N=O)C(N)Cl**
* C=C(C=N)N=O.Cl, reaction energy 64 ± 9 kJ/mol, barrier 109 ± 2 kJ/mol
* N/C=C(\CCl)N=O, reaction energy -48 ± 2 kJ/mol, barrier 133 ± 2 kJ/mol
* C=C=CN.O=NCl, reaction energy 155 ± 2 kJ/mol, barrier 160 ± 2 kJ/mol
* NC(Cl)C1=NOC1, reaction energy 4 ± 2 kJ/mol, barrier 162 ± 2 kJ/mol
* C=C=NO.N=CCl, reaction energy 91 ± 2 kJ/mol, barrier 225 ± 2 kJ/mol

* * *

**C[C@H]1[C@H](F)CP1C#N**
* C=CC(F)CP=C=N, reaction energy 134 ± 2 kJ/mol, barrier 231 ± 2 kJ/mol
* C/C=C(\F)CP=C=N, reaction energy 114 ± 2 kJ/mol, barrier 335 ± 2 kJ/mol

* * *

**C=C1OC=C1Cl.[S-]C1=P23CN2[S+]13**
* ClC1=C2C[C@]3(S[C@H]1O2)SN1CP13, reaction energy -1 ± 4 kJ/mol, barrier 89 ± 4 kJ/mol
* ClC1=C2CS[C@]3(SN4CP43)[C@H]1O2, reaction energy -10 ± 4 kJ/mol, barrier 103 ± 4 kJ/mol
* [S-]C1(CC2=[O+]C=C2Cl)SN2CP21, reaction energy 126 ± 10 kJ/mol, barrier 149 ± 9 kJ/mol

* * *

**C=CC[C@H]1C[C@@H]1F**
* C=CC/C=C(/C)F, reaction energy -57 ± 2 kJ/mol, barrier 291 ± 2 kJ/mol
* C=CCC/C=C/F, reaction energy -32 ± 2 kJ/mol, barrier 300 ± 9 kJ/mol
* C=CCC(=C)CF, reaction energy -37 ± 2 kJ/mol, barrier 310 ± 2 kJ/mol

* * *

**C=CC/C(C)=C/N[SiH3]**
* C=C1C[C@H](C)[C@@H]1N[SiH3], reaction energy 26 ± 2 kJ/mol, barrier 227 ± 3 kJ/mol
* C[C@H]1C[C@]1(C)/C=N/[SiH3], reaction energy 12 ± 2 kJ/mol, barrier 263 ± 2 kJ/mol
* C=CCC(C)/C=N/[SiH3], reaction energy 11 ± 2 kJ/mol, barrier 310 ± 2 kJ/mol
* C=CCC(=C)C=N.[SiH4], reaction energy 169 ± 2 kJ/mol, barrier 323 ± 2 kJ/mol
* CC1=C(N[SiH3])CCC1, reaction energy -87 ± 2 kJ/mol, barrier 426 ± 2 kJ/mol

* * *

**CCNN1[C@@H](O)CO[C@H]1O**
* CCNN(C=O)C(O)CO, reaction energy -38 ± 3 kJ/mol, barrier 171 ± 3 kJ/mol
* CC=N.O[C@H]1CO[C@@H](O)N1, reaction energy -8 ± 3 kJ/mol, barrier 301 ± 9 kJ/mol